Lowest calculated barriers found (electronic energies, gas phase; relative to separate molecules; products apart, ions in contact; closed-shell steps only)

**N/C=C\C=O.[SiH4]**
  NC/C=C\O[SiH3]   reaction energy -25.7 ± 0.4 kcal/mol   barrier 32.6 ± 0.4 kcal/mol  (addition)
  N/C=C\CO[SiH3]   reaction energy -27.4 ± 0.4 kcal/mol   barrier 44.1 ± 0.4 kcal/mol  (addition)
  O=C/C=C\N[SiH3].[H][H]   reaction energy 0.6 ± 0.4 kcal/mol   barrier 57.5 ± 0.4 kcal/mol
  NCC([SiH3])C=O   reaction energy -16.2 ± 0.4 kcal/mol   barrier 58.5 ± 0.4 kcal/mol  (addition)
  NC/C=C/O[SiH3]   reaction energy -26.5 ± 0.4 kcal/mol   barrier 69.4 ± 0.5 kcal/mol  (addition)

---

**CN(C)C.O=C/C=C/[N+](=O)[O-]**
  CN(C)CC(/C=C\O)[N+](=O)[O-]   reaction energy -19.6 ± 0.8 kcal/mol   barrier 31.7 ± 0.8 kcal/mol  (addition)
  C[N+](C)(C)[O-].O=C/C=C/N=O   reaction energy 34.6 ± 0.8 kcal/mol   barrier 51.4 ± 0.8 kcal/mol  (substitution at oxygen)
  C[N+](C)(C)C1C=CO1.O=N[O-]   reaction energy 31.8 ± 0.8 kcal/mol   barrier 63.4 ± 0.8 kcal/mol

---

**C=C/C=C/C=O.CN(C)C**
  C/C=C\C(C=O)CN(C)C   reaction energy -18.1 ± 0.7 kcal/mol   barrier 34.1 ± 0.7 kcal/mol  (addition)
  C=CC(/C=C\O)CN(C)C   reaction energy -15.0 ± 0.7 kcal/mol   barrier 49.3 ± 2.1 kcal/mol  (addition)

---

**CC#C/C=C\C=O.CN(C)C**
  CC#CCC(C=O)CN(C)C   reaction energy -19.6 ± 0.8 kcal/mol   barrier 50.8 ± 0.8 kcal/mol  (addition)
  CC#CC(CC=O)CN(C)C   reaction energy -18.6 ± 0.8 kcal/mol   barrier 80.9 ± 0.8 kcal/mol  (addition)

---

**CN(C)C.O=C/C=C/C(F)(F)F**
  COC(/C=C/C(F)(F)F)N(C)C   reaction energy -7.9 ± 0.8 kcal/mol   barrier 58.1 ± 0.8 kcal/mol
  C=CC(F)(F)F.CN(C)CC=O   reaction energy 1.6 ± 0.8 kcal/mol   barrier 84.5 ± 0.8 kcal/mol

---

**CP(C)C.O=C/C=C\F**
  CP(C)CC(F)/C=C\O   reaction energy -17.1 ± 0.6 kcal/mol   barrier 53.6 ± 0.6 kcal/mol  (addition)
  CP(C)CC(F)CC=O   reaction energy -24.3 ± 0.6 kcal/mol   barrier 77.0 ± 0.6 kcal/mol  (addition)
  C=CF.CP(C)CC=O   reaction energy 1.9 ± 0.6 kcal/mol   barrier 89.1 ± 0.6 kcal/mol